Easiest reactions found, calculated (electronic energies, gas phase; products apart)

{
  "reactant": "O=C1C=C2OC1(O)S2",
  "reactions_kcal_mol": [
    {
      "product": "O=C(O)C(=O)C=C=S",
      "barrier": 1.6,
      "reaction_energy": -93.8,
      "error": 2.1
    },
    {
      "product": "O=C=CC(=O)C(O)=S",
      "barrier": 7.1,
      "reaction_energy": -93.2,
      "error": 2.1
    }
  ]
}

---

{
  "reactant": "C=NCC(O)/C(Cl)=C/F",
  "reactions_kcal_mol": [
    {
      "product": "C=NCC(F)/C(Cl)=C\\O",
      "barrier": 31.0,
      "reaction_energy": -2.5,
      "error": 0.6,
      "type": "[3,3] sigmatropic shift"
    },
    {
      "product": "C=NCC(F)/C(Cl)=C/O",
      "barrier": 35.3,
      "reaction_energy": -5.9,
      "error": 0.6,
      "type": "[3,3] sigmatropic shift"
    },
    {
      "product": "C=NC.O=C/C(Cl)=C/F",
      "barrier": 49.6,
      "reaction_energy": 17.5,
      "error": 0.6
    },
    {
      "product": "C=N/C=C/C(Cl)=C/F.O",
      "barrier": 71.1,
      "reaction_energy": 8.4,
      "error": 0.7,
      "type": "loss of water"
    },
    {
      "product": "C=NCC(O)=C=CF.Cl",
      "barrier": 85.5,
      "reaction_energy": 30.0,
      "error": 0.7,
      "type": "loss of hydrogen chloride"
    }
  ]
}